Loss of hydrogen chloride, calculated reaction energy (electronic energies, gas phase; products apart; closed-shell steps only; machine-learned potential, ±0.6 kcal/mol)

reaction energy in kcal/mol
CC(N)=C=C(C)C(N)(Cl)Cl | CC(N)=C=C(C)C(=N)Cl.Cl | 9.3
C[C@@]1(Cl)C[C@H](N)[C@@H](Cl)S1 | CC1(Cl)CC(N)=CS1.Cl | 14.2
C=CCCC(C)(Cl)CC | C=CCCC(=C)CC.Cl | 21.5
C=CCCC(C)(Cl)CC | C=CC/C=C(\C)CC.Cl | 20.6
CC[C@@](Cl)(C#CO)[C@H](C)Cl | C/C=C(/C#CO)C(C)Cl.Cl | 14.1
CC(F)(Cl)CSS | C=C(F)CSS.Cl | 21.6
CC(F)(Cl)CSS | C/C(F)=C\SS.Cl | 19.6
C=CC1=NC[C@@H](Cl)[C@H]1CO | C=CC1=NC=CC1CO.Cl | 14.4
C=C[C@@](Cl)(CC)[C@H](C)OCC | C=C=C(CC)C(C)OCC.Cl | 27.6
CC1(C)C[C@@](C)(Cl)[C@H]1Cl | C=C1CC(C)(C)C1Cl.Cl | 20.7
C[C@@](Cl)(CCl)[C@@H]1NCO1 | C/C(=C\Cl)C1NCO1.Cl | 19.8
C[C@@](Cl)(CCl)[C@@H]1NCO1 | C/C(CCl)=C1\NCO1.Cl | 13.3
O=C=NCC(F)Cl | Cl.O=C=N/C=C/F | 19.9
CS[C@@H](C)[C@H](Cl)C1CC1 | CSC(C)C=C1CC1.Cl | 28.0
CSCOC(=O)OCCCl | C=COC(=O)OCSC.Cl | 18.9
CP(C)COC(=O)OCCCl | C=COC(=O)OCP(C)C.Cl | 19.4
FC#CC1(Cl)CC1 | Cl.FC#CC1=CC1 | 38.1
COC(=O)COC(=O)OCCCl | C=COC(=O)OCC(=O)OC.Cl | 21.3
CC(=O)C/N=C(\N)CCl | C=C(N)/N=C/C(C)=O.Cl | 23.6